Lowest calculated barriers found (gas phase, electronic energies; reactants and products apart; closed-shell steps only; machine-learned potential)

C=C(C)[C@@H](O)[C@H](C)O

| product | reaction energy (kJ/mol) | barrier (kJ/mol) |
|---|---|---|
| CC(C)=CO.CC=O | 54 ± 1 | 185 ± 1 |
| C[C@@H]1OC(C)(C)[C@H]1O | 15 ± 1 | 274 ± 1 |
| C/C(=C\C(C)O)CO | 17 ± 1 | 307 ± 2 |
| C=C(C)/C=C(/C)O.O | 22 ± 1 | 314 ± 1 |
| C=C(C)CO.CC=O | 73 ± 1 | 407 ± 2 |
| C=CC.CC(O)C=O | 67 ± 1 | 408 ± 1 |

* * *

C[SiH2]CN(C)CCCCl

| product | reaction energy (kJ/mol) | barrier (kJ/mol) |
|---|---|---|
| C[SiH-]C[NH+](C)CCCCl | 204 ± 3 | 230 ± 3 |
| CN(CCCCl)[SiH](C)C | -124 ± 3 | 315 ± 3 |
| C[SiH2]C(CCl)CN(C)C | -9 ± 3 | 365 ± 3 |

* * *

C=C/C(OC)=C(/C)Br

| product | reaction energy (kJ/mol) | barrier (kJ/mol) |
|---|---|---|
| COC1=CCC1(C)Br | 5 ± 2 | 191 ± 2 |
| C=C[C-]([O+]=C)C(C)Br | 163 ± 2 | 242 ± 2 |
| C=O.CC=C=C(C)Br | 100 ± 2 | 262 ± 2 |
| Br.C=C=C(C=C)OC | 135 ± 3 | 298 ± 2 |
| COCC=C=C(C)Br | 68 ± 2 | 346 ± 2 |

* * *

NC[C@@]1(Br)O[C@]1(F)Cl

| product | reaction energy (kJ/mol) | barrier (kJ/mol) |
|---|---|---|
| NCC(Cl)(Br)C(=O)F | -124 ± 2 | 147 ± 2 |
| Br.O=C1CNC1(F)Cl | 7 ± 2 | 156 ± 2 |
| NCC(=O)C(F)(Cl)Br | -61 ± 2 | 164 ± 2 |
| NCC(F)(Br)C(=O)Cl | -106 ± 2 | 173 ± 2 |
| Br.N/C=C1/OC1(F)Cl | 124 ± 2 | 265 ± 2 |

* * *

NCC[C@@H](O)[C@H](O)CN

| product | reaction energy (kJ/mol) | barrier (kJ/mol) |
|---|---|---|
| NC/C=C/C(O)CN.O | 68 ± 3 | 295 ± 3 |
| NC/C=C(/O)CCN.O | 54 ± 3 | 323 ± 3 |
| NCC/C=C(/O)CN.O | 50 ± 3 | 328 ± 3 |
| CCN.NCC(O)C=O | 65 ± 3 | 379 ± 3 |
| CN.NCCC(O)C=O | 77 ± 3 | 398 ± 3 |
| NCC=O.NCCCO | 72 ± 3 | 413 ± 3 |
| NCCC=O.NCCO | 70 ± 3 | 419 ± 3 |
| C=N.C[C@@H](O)[C@H](O)CN | 98 ± 3 | 457 ± 3 |

* * *

CC(CBr)(CCN)OCO

| product | reaction energy (kJ/mol) | barrier (kJ/mol) |
|---|---|---|
| C=O.CC(O)(CBr)CCN | 63 ± 3 | 207 ± 3 |
| C=CC(C)(CBr)OCO.N | 75 ± 3 | 279 ± 3 |
| C/C(=C/Br)CCN.OCO | 66 ± 3 | 292 ± 3 |
| CC(CBr)CCN.O=CO | -38 ± 3 | 368 ± 9 |
| C/C(=C\CN)OCO.CBr | 101 ± 3 | 438 ± 3 |
| C=N.CC(C)(CBr)OCO | 91 ± 3 | 443 ± 3 |

* * *

CC1(S)C=NC1.OC12CN(C1)C2

| product | reaction energy (kJ/mol) | barrier (kJ/mol) |
|---|---|---|
| C[C@@]1(S)C=N[C@@H]1CC1(O)CNC1 | -230 ± 4 | 350 ± 4 |

* * *

OCC(O)Cc1ccc(F)cc1

| product | reaction energy (kJ/mol) | barrier (kJ/mol) |
|---|---|---|
| C=C1C=CC(F)=CC1.O=CCO | 199 ± 4 | 281 ± 4 |
| OC[C@@H]1CC2=CC=C(F)C[C@H]2O1 | 104 ± 4 | 354 ± 4 |
| OC[C@@H]1C[C@@]2(C=CC(F)=CC2)O1 | 173 ± 4 | 369 ± 4 |
| Cc1ccc(F)cc1.O=CCO | 66 ± 4 | 370 ± 4 |